Calculated reactions, lowest barriers found (electronic energies, gas phase; machine-learned potential, ±0.5 kcal/mol)

**BrOS[C@]12N[C@@H]1O2**
* O=CN[C]SOBr, ΔE -59.6 kcal/mol, barrier 1.9 kcal/mol
* N=CC(=O)SOBr, ΔE -72.7 kcal/mol, barrier 8.5 kcal/mol
* N=CO[C]SOBr, ΔE -31.9 kcal/mol, barrier 14.4 kcal/mol